Loss of hydrogen fluoride, calculated (gas phase, no zero-point energy; closed-shell steps only; ±0.7 kcal/mol)

(barrier; kcal/mol)
- CN(CF)CCO → CN1CC(O)C1.F: 71.3
- CCN[C@](C)(CC)[C@H](O)F → CCNC(C)(C=O)CC.F: 43.5
- C=C(C)C(F)(Br)CCC → C=C(C)/C(Br)=C/CC.F: 62.0
- C=C[C@H]1C(CO)=N[C@]1(C)F → C=CC1C(C)=N/C1=C\O.F: 64.4
- C=C=C1C[C@H](Cl)C[C@@H]1F → C#CC1=CCC(Cl)C1.F: 63.3
- CC[C@H](C)OC[C@@H](C)F → C[C@@H]1[C@H](C)CO[C@H]1C.F: 87.5